Isomers by computed energy, kcal/mol (gas phase, no zero-point energy; best shapes found; from a machine-learned potential, ±0.5 kcal/mol)

| isomer | energy |
|---|---|
| CCCN(O)C=O | 0.0 |
| CCCO/C=N/O | 13.9 |
| CCCOCN=O | 35.4 |